Calculated reaction path (electronic energies, gas phase; from a machine-learned potential, ±0.6 kcal/mol)

BrC1=NCCC=CO1 → C=C[C@@H]1O[C@]1(Br)N=C ([3,3] sigmatropic shift)

Reactant (Å):
Br -2.99 0.82 1.88
C -1.32 0.66 1.00
N -0.30 0.37 1.66
C 0.99 0.37 0.99
C 1.12 -0.78 -0.00
C 0.22 -0.60 -1.18
C -0.86 0.17 -1.28
O -1.48 0.95 -0.31
H 1.75 0.27 1.77
H 1.15 1.32 0.48
H 0.91 -1.72 0.51
H 2.15 -0.83 -0.35
H 0.47 -1.12 -2.09
H -1.41 0.28 -2.21

Transition state (Å), 51.0 kcal/mol above it:
Br -3.02 0.84 1.17
C -1.20 0.61 0.69
N -0.41 0.04 1.59
C 0.89 0.19 1.39
C 1.34 -0.47 -0.59
C 0.08 -0.77 -1.09
C -0.99 0.10 -0.94
O -0.77 1.39 -0.37
H 1.54 -0.40 2.03
H 1.27 1.15 1.06
H 2.08 -1.25 -0.56
H 1.71 0.53 -0.75
H -0.18 -1.79 -1.36
H -1.95 -0.03 -1.41

Product (Å), at +27.0 kcal/mol:
Br -2.94 0.91 1.18
C -1.16 0.43 0.63
N -0.43 -0.08 1.73
C 0.70 0.45 1.96
C 1.40 -0.55 -1.24
C 0.13 -0.92 -1.16
C -0.96 -0.02 -0.75
O -0.58 1.31 -0.29
H 1.29 0.07 2.78
H 1.10 1.28 1.36
H 2.17 -1.25 -1.55
H 1.70 0.47 -1.02
H -0.17 -1.93 -1.40
H -1.85 -0.01 -1.38

Bond lengths, start to saddle to product (Å; atoms in order): C4–C5 1.52, 2.13, 3.42; C2–C7 2.38, 1.72, 1.47


CC(C)[Si](C)(Cl)C#N → C=[Si](C#N)C(C)C.Cl (loss of hydrogen chloride)

Reactant (Å):
C 1.76 -0.41 -1.02
C 0.78 0.35 -0.13
C 1.32 0.50 1.29
Si -0.91 -0.42 -0.13
C -2.21 0.52 0.78
Cl -0.80 -2.33 0.61
C -1.46 -0.59 -1.89
N -1.78 -0.66 -3.01
H 1.92 -1.42 -0.64
H 2.72 0.09 -1.03
H 1.41 -0.49 -2.05
H 0.63 1.35 -0.56
H 0.66 1.10 1.93
H 2.29 0.99 1.27
H 1.45 -0.47 1.76
H -2.28 1.54 0.38
H -1.96 0.59 1.84
H -3.18 0.04 0.68

Transition state (Å), 84.5 kcal/mol above it:
C 1.74 -0.50 -0.86
C 0.87 0.55 -0.16
C 1.19 0.67 1.33
Si -0.94 0.29 -0.43
C -2.25 0.55 0.65
Cl -1.02 -2.28 0.71
C -1.34 -0.25 -2.13
N -1.56 -0.53 -3.24
H 1.59 -1.48 -0.41
H 2.79 -0.23 -0.74
H 1.53 -0.57 -1.92
H 1.06 1.53 -0.63
H 0.59 1.43 1.82
H 2.24 0.92 1.47
H 1.00 -0.28 1.83
H -3.27 0.52 0.29
H -2.09 0.99 1.62
H -1.79 -1.05 0.86

Product (Å), at +76.4 kcal/mol:
C 1.65 -0.46 -0.88
C 0.86 0.69 -0.25
C 1.15 0.83 1.25
Si -0.96 0.48 -0.53
C -2.21 0.37 0.62
Cl -0.88 -2.84 1.49
C -1.39 0.21 -2.30
N -1.61 0.05 -3.42
H 1.39 -1.41 -0.41
H 2.72 -0.29 -0.72
H 1.48 -0.54 -1.95
H 1.15 1.62 -0.75
H 0.63 1.67 1.69
H 2.22 0.98 1.40
H 0.86 -0.08 1.78
H -3.24 0.21 0.33
H -2.03 0.54 1.67
H -1.45 -1.76 1.07

Bond lengths, start to saddle to product (Å; atoms in order): Si4–Cl6 2.05, 2.81, 3.89; C5–H18 1.09, 1.67, 2.31; Cl6–H18 3.36, 1.46, 1.29